Easiest reactions found, calculated (gas phase, no zero-point energy; relative to separate molecules; products apart, ions in contact; closed-shell steps only)

C=CCOC.NO
* COCC(C)NO, energy change -102 ± 2 kJ/mol; barrier 191 ± 2 kJ/mol  (addition)
* COCC(C)ON, energy change -84 ± 2 kJ/mol; barrier 197 ± 2 kJ/mol  (addition)
* COCCCNO, energy change -95 ± 2 kJ/mol; barrier 212 ± 2 kJ/mol  (addition)
* COCCCON, energy change -72 ± 2 kJ/mol; barrier 234 ± 2 kJ/mol  (addition)

---

CCCOC.NO
* CCCON.CO, energy change 2 ± 2 kJ/mol; barrier 298 ± 2 kJ/mol
* CCCNO.CO, energy change -17 ± 2 kJ/mol; barrier 345 ± 2 kJ/mol
* CCC(OC)ON.[H][H], energy change 50 ± 2 kJ/mol; barrier 379 ± 3 kJ/mol

---

COCS.c1c[nH]cn1
* COCSC1C=NCN1, energy change 18 ± 3 kJ/mol; barrier 187 ± 3 kJ/mol  (addition)
* C1=NCC=[NH+]1.COC[S-], energy change 176 ± 3 kJ/mol; barrier 204 ± 3 kJ/mol  (hydrogen transfer between molecules)
* COCSC1CNC=N1, energy change 0 ± 3 kJ/mol; barrier 205 ± 3 kJ/mol  (addition)
* CO[C@H](S)[C@@H]1C=NCN1, energy change 16 ± 3 kJ/mol; barrier 276 ± 3 kJ/mol  (addition)
* CO[C@H](S)[C@H]1N=CCN1, energy change 8 ± 3 kJ/mol; barrier 281 ± 3 kJ/mol  (addition)
* SCOCC1N=CCN1, energy change 17 ± 3 kJ/mol; barrier 314 ± 3 kJ/mol  (addition)

---

COCCC#N.c1c[nH]cn1
* COCCC1=N[C@H]2C=N[C@@H]1N2, energy change 94 ± 3 kJ/mol; barrier 169 ± 3 kJ/mol  ([4+2] cycloaddition)
* COCCC(=N)C1C=NC=N1, energy change 39 ± 3 kJ/mol; barrier 189 ± 3 kJ/mol  (addition)

---

COC[SiH3].c1c[nH]cn1
* COC[SiH2]C1C=NCN1, energy change 2 ± 3 kJ/mol; barrier 165 ± 3 kJ/mol  (addition)
* COC[SiH2]C1N=CCN1, energy change 0 ± 3 kJ/mol; barrier 178 ± 3 kJ/mol  (addition)
* COC[SiH2]N1C=CNC1, energy change -27 ± 3 kJ/mol; barrier 188 ± 3 kJ/mol  (addition)
* COC[SiH2]n1ccnc1.[H][H], energy change -38 ± 3 kJ/mol; barrier 235 ± 3 kJ/mol
* [SiH3]COCC1N=CCN1, energy change 8 ± 3 kJ/mol; barrier 286 ± 9 kJ/mol  (addition)

---

C=CC(=C)C.COCCC(C)=O
* COCCC1(C)CC(C)=CCO1, energy change -83 ± 2 kJ/mol; barrier 131 ± 2 kJ/mol  ([4+2] cycloaddition)
* CC(=O)CCOCCC=C(C)C, energy change -90 ± 2 kJ/mol; barrier 229 ± 9 kJ/mol  (addition)